Lowest calculated barriers found (gas phase, no zero-point energy; relative to separate molecules; ±0.04 eV)

C#CC(=N)F.C/N=C(/Br)CN

| product | barrier (eV) | reaction energy (eV) | kind |
|---|---|---|---|
| C=NC(Br)(CN)C(=C)C(=N)F | 1.51 | -1.73 | addition |

C[C@@H]1[C@@H]2N=CN[C@H]1C2=O

| product | barrier (eV) | reaction energy (eV) | kind |
|---|---|---|---|
| C=CC1NCN=CC1=O | 1.77 | 0.02 |  |
| C[C@H]1[C@H]2N=CN3[C@@H]1[C@@]23O | 2.96 | 1.02 |  |

FC1CPCS1.N=C(S)/C=C/N

| product | barrier (eV) | reaction energy (eV) | kind |
|---|---|---|---|
| N/C(S)=C\[C@@H](N)[C@H]1PC[C@H](F)S1 | 1.44 | -0.70 | addition |
| NC/C=C(/S)NP1CSC(F)C1 | 1.72 | -0.87 | addition |
| N=C(S)[C@@H](CN)P1CS[C@@H](F)C1 | 2.56 | -0.79 | addition |

CB(C)N=C=N.N=CP1NC1=O

| product | barrier (eV) | reaction energy (eV) | kind |
|---|---|---|---|
| CB(C)N(C#N)C(N)P1=[NH+]C=1[O-] | 0.71 | -0.99 | addition |
| CB(C)N=C=NC(N)P1=[NH+]C=1[O-] | 1.12 | -0.63 | addition |